Computed reactions, easiest found (gas phase, electronic energies; products apart, ions in contact; closed-shell steps only)

reaction, barrier, reaction energy (kcal/mol)
C=C(SC)C(N)CSN >> CS[C@@]1(C)NSC[C@@H]1N  55.4 ± 0.7  -13.6 ± 0.6
C=C(SC)C(N)CSN >> C=C(C=N)SC.[CH2-][SH+]N  69.0 ± 0.6  67.2 ± 0.6
C=C(SC)C(N)CSN >> C=C(SC)[C-]([NH3+])CSN  80.2 ± 0.6  43.3 ± 0.6
C=C(SC)C(N)CSN >> C=C=[S+]C.C=CN.N[S-]  91.7 ± 2.1  79.9 ± 2.1